Isomers by computed energy, kJ/mol (gas phase, no zero-point energy; best shapes found; ±3 kJ/mol)

CCC(S)(OC)C(=O)F  0
CC[C@]1(OC)S[C@]1(O)F  62
CC[C@]1(OC)S[C@@]1(O)F  70